Hydrogen transfer between molecules, calculated reaction energy and barrier (gas phase, no zero-point energy; relative to the pair in contact; products in contact; ±0.8 kcal/mol)

reaction energy, barrier in kcal/mol
- C=[N+]([O-])[O-].NC/C=C\O → C[N+](=O)[O-].NC/C=C\[O-]: -8.1, 2.5
- COP(=O)(OC)OCCCl.[OH-] → COP(=O)(OC)OC[CH-]Cl.O: 3.3, 5.7
- COP(=O)(OC)OCBr.[NH2-] → N.[CH2-]OP(=O)(OC)OCBr: 1.1, 7.3
- COP(=O)(OC)OCCF.[OH-] → COP(=O)(OC)O[CH-]CF.O: 2.3, 7.6
- COP(=O)(OC)OCCF.[OH-] → COP(=O)(OC)OC[CH-]F.O: 8.5, 9.5
- COP(=O)(OC)OC.[CH2-]C#N → CC#N.[CH2-]OP(=O)(OC)OC: 22.2, 27.9
- C=[N+]([O-])[O-].Fc1ccc(-c2ccc[nH]2)cc1 → C[N+](=O)[O-].Fc1ccc(-c2cc[c-][nH]2)cc1: 43.4, 44.1
- COC(=O)COP(=O)(OC)OC.O=[N+]=O → C=[O+]P(=O)(OC)OCC(=O)OC.O=NO: -2.0, 44.7